Calculated reaction path (electronic energies, gas phase; ±0.6 kcal/mol)

C=C(C)SC1CS1 → C[C-]1CCC2S[S+]12

Reactant (Å):
C -1.143 0.361 0.896
C -0.269 1.014 0.125
C -0.406 2.469 -0.216
S 1.163 0.300 -0.613
C 1.118 -1.344 0.050
C 0.302 -2.383 -0.626
S 2.090 -2.558 -0.862
H -1.050 -0.688 1.134
H -1.988 0.894 1.308
H -0.486 2.608 -1.295
H -1.293 2.882 0.255
H 0.465 3.030 0.123
H 1.214 -1.402 1.127
H -0.248 -2.076 -1.504
H -0.158 -3.144 -0.010

Transition state (Å), 39.4 kcal/mol above it:
C -0.897 0.011 0.808
C -0.050 0.945 0.227
C -0.541 2.125 -0.552
S 1.603 0.507 0.050
C 1.294 -1.305 0.234
C -0.081 -1.561 -0.231
S 1.979 -2.396 -0.956
H -0.588 -0.512 1.702
H -1.965 0.170 0.713
H -0.893 1.798 -1.533
H -1.363 2.616 -0.036
H 0.259 2.845 -0.716
H 1.464 -1.595 1.268
H -0.320 -1.250 -1.236
H -0.593 -2.435 0.150

Product (Å), at +4.5 kcal/mol:
C -0.978 -0.238 0.040
C 0.048 0.853 0.128
C -0.262 2.246 -0.302
S 1.586 0.277 0.166
C 1.160 -1.475 0.132
C -0.320 -1.535 0.502
S 1.675 -1.594 -1.577
H -1.870 0.004 0.618
H -1.278 -0.311 -1.011
H -0.634 2.242 -1.330
H -1.045 2.668 0.328
H 0.609 2.894 -0.254
H 1.797 -2.029 0.818
H -0.776 -2.412 0.046
H -0.403 -1.625 1.588

Changing bonds at start, saddle and product (Å; atoms numbered as listed): C6–S7 1.81, 2.34, 2.88; C1–C6 3.45, 2.05, 1.53; S4–S7 3.02, 3.10, 2.56


CCCC(Cl)(Br)CC → Br.CC/C=C(\Cl)CC (loss of hydrogen bromide)

Reactant (Å):
C -1.429 2.008 1.989
C -0.984 1.610 0.588
C -0.273 0.268 0.601
C 0.245 -0.257 -0.730
Cl 1.373 0.930 -1.447
Br -1.270 -0.490 -1.959
C 0.953 -1.595 -0.561
C 1.533 -2.218 -1.818
H -1.933 2.972 1.979
H -2.119 1.273 2.405
H -0.576 2.083 2.663
H -0.317 2.371 0.182
H -1.848 1.557 -0.076
H 0.595 0.323 1.264
H -0.940 -0.499 1.003
H 1.747 -1.423 0.169
H 0.231 -2.272 -0.101
H 0.754 -2.443 -2.543
H 2.038 -3.149 -1.562
H 2.258 -1.556 -2.286

Transition state (Å), 46.7 kcal/mol above it:
C -1.525 1.924 1.958
C -0.645 1.743 0.730
C -0.241 0.292 0.570
C 0.551 -0.133 -0.538
Cl 0.782 0.903 -1.833
Br -2.010 -1.468 -1.327
C 1.264 -1.430 -0.537
C 1.509 -2.083 -1.885
H -1.828 2.962 2.066
H -2.423 1.312 1.880
H -0.995 1.632 2.866
H 0.244 2.373 0.803
H -1.185 2.056 -0.163
H 0.081 -0.212 1.484
H -1.168 -0.331 0.227
H 2.219 -1.204 -0.039
H 0.706 -2.087 0.131
H 0.551 -2.268 -2.369
H 2.022 -3.030 -1.734
H 2.126 -1.459 -2.528

Product (Å), at +14.6 kcal/mol:
C -1.718 1.751 1.786
C -0.707 1.696 0.649
C 0.023 0.385 0.606
C 0.957 0.033 -0.281
Cl 1.406 1.162 -1.529
Br -2.694 -1.134 -1.357
C 1.696 -1.267 -0.314
C 1.470 -2.062 -1.597
H -2.238 2.708 1.799
H -2.464 0.964 1.680
H -1.227 1.621 2.751
H 0.020 2.505 0.746
H -1.210 1.863 -0.306
H -0.206 -0.348 1.374
H -1.446 -0.672 -0.848
H 2.762 -1.067 -0.190
H 1.370 -1.849 0.549
H 0.414 -2.292 -1.732
H 2.020 -3.000 -1.560
H 1.810 -1.502 -2.465

Bond lengths, start to saddle to product (Å; atoms in order): C3–H15 1.09, 1.17, 2.32; C4–Br6 1.96, 2.99, 3.98; Br6–H15 2.98, 2.10, 1.42


N/C=C/C1(CF)CC1 → N=CCC1(CF)CC1 ([1,3] hydrogen shift)

Reactant (Å):
N 1.665 -0.071 -2.605
C 0.884 -0.349 -1.487
C 0.562 0.522 -0.523
C -0.346 0.197 0.605
C 0.386 0.116 1.919
F -0.492 -0.085 2.977
C -1.516 -0.717 0.399
C -1.740 0.759 0.616
H 2.179 -0.857 -2.964
H 2.249 0.745 -2.519
H 0.465 -1.346 -1.474
H 0.990 1.521 -0.542
H 1.088 -0.720 1.913
H 0.928 1.041 2.116
H -1.683 -1.110 -0.593
H -1.781 -1.376 1.212
H -2.152 1.059 1.567
H -2.035 1.350 -0.237

Transition state (Å), 65.6 kcal/mol above it:
N 1.328 -0.161 -2.582
C 1.105 -0.684 -1.400
C 0.732 0.388 -0.527
C -0.276 0.224 0.563
C 0.331 0.125 1.935
F -0.644 0.026 2.920
C -1.517 -0.575 0.277
C -1.604 0.919 0.433
H 1.957 -0.635 -3.234
H 0.924 0.921 -1.965
H 1.183 -1.750 -1.202
H 1.604 0.986 -0.262
H 0.965 -0.758 2.017
H 0.925 1.015 2.153
H -1.630 -0.988 -0.714
H -1.917 -1.176 1.080
H -2.064 1.289 1.337
H -1.753 1.512 -0.455

Product (Å), at 0.0 kcal/mol:
N 1.260 -0.913 -2.404
C 1.427 -0.572 -1.188
C 0.761 0.651 -0.640
C -0.286 0.315 0.405
C 0.285 -0.144 1.716
F -0.726 -0.457 2.613
C -1.572 -0.287 -0.073
C -1.541 1.135 0.433
H 1.763 -1.774 -2.604
H 0.292 1.172 -1.474
H 2.036 -1.160 -0.497
H 1.513 1.318 -0.204
H 0.896 -1.040 1.599
H 0.889 0.645 2.170
H -1.671 -0.448 -1.138
H -2.051 -1.019 0.557
H -1.995 1.320 1.394
H -1.630 1.934 -0.287

Bond lengths, start to saddle to product (Å; atoms in order): N1–H10 1.01, 1.31, 2.48; C3–H10 2.62, 1.55, 1.09